Computed activation energies (gas phase, electronic energies; closed-shell steps only; machine-learned potential)

Reactions of CC(C)(C)C(C)(C#[O+])CO

| product | barrier (kcal/mol) | kind |
|---|---|---|
| CC(=O)C(C)(CO)[C+](C)C | 56.2 ± 0.5 | [1,3] shift of a group |
| C.CC(C)(C)C(=C=O)C=[OH+] | 81.2 ± 2.0 | loss of methane |